Computed reactant, transition state and product (gas phase, no zero-point energy; from a machine-learned potential, ±0.6 kcal/mol)

C=C=C1CC(=C)C=N1 → C=CC1=CC(=C)C=N1 ([1,3] hydrogen shift)

Reactant (Å):
C -0.37 0.66 3.29
C -0.36 0.52 1.99
C -0.33 0.37 0.69
C 0.46 -0.68 -0.09
C 0.11 -0.32 -1.51
C 0.52 -0.89 -2.65
C -0.80 0.82 -1.40
N -1.05 1.21 -0.20
H -1.10 0.14 3.90
H 0.34 1.30 3.79
H 0.15 -1.69 0.17
H 1.53 -0.59 0.10
H 1.19 -1.74 -2.66
H 0.17 -0.52 -3.60
H -1.24 1.32 -2.25

Transition state (Å), 75.7 kcal/mol above it:
C -0.03 1.11 2.83
C -0.26 0.20 1.88
C -0.71 0.02 0.60
C 0.19 -0.87 -0.05
C 0.08 -0.45 -1.47
C 0.76 -0.81 -2.57
C -1.07 0.49 -1.44
N -1.57 0.72 -0.27
H 0.31 0.82 3.81
H -0.10 2.17 2.61
H 0.16 -1.93 0.17
H 0.82 -0.66 1.26
H 1.59 -1.49 -2.52
H 0.49 -0.41 -3.54
H -1.45 1.00 -2.32

Product (Å), at -18.6 kcal/mol:
C -0.65 1.02 2.74
C -0.03 0.07 2.02
C -0.05 0.03 0.58
C 0.54 -0.86 -0.25
C 0.20 -0.45 -1.60
C 0.52 -0.99 -2.79
C -0.62 0.75 -1.40
N -0.78 1.04 -0.15
H -0.61 1.01 3.82
H -1.20 1.80 2.25
H 1.14 -1.71 0.02
H 0.52 -0.72 2.51
H 1.13 -1.88 -2.87
H 0.17 -0.54 -3.71
H -1.07 1.35 -2.18

Bond lengths, start to saddle to product (Å; atoms in order): C4–H12 1.09, 1.47, 2.77; C2–H12 2.90, 1.52, 1.08


CC(C)=C1CCC1S → C=C(C)C1=CCC1.S (loss of hydrogen sulfide)

Reactant (Å):
C 0.58 1.15 1.91
C 0.02 0.05 1.06
C -0.48 -1.16 1.78
C -0.02 0.15 -0.27
C 0.33 1.22 -1.28
C -0.54 0.45 -2.30
C -0.58 -0.76 -1.34
S 0.60 -2.03 -1.91
H 0.92 1.99 1.31
H 1.41 0.79 2.51
H -0.18 1.52 2.61
H -1.23 -0.88 2.53
H -0.94 -1.88 1.11
H 0.33 -1.65 2.32
H 0.02 2.24 -1.04
H 1.38 1.23 -1.54
H -1.53 0.89 -2.42
H -0.11 0.28 -3.29
H -1.55 -1.22 -1.16
H 0.77 -2.63 -0.73

Transition state (Å), 52.5 kcal/mol above it:
C 1.12 0.96 1.79
C 0.03 0.18 1.13
C -0.29 -1.14 1.56
C -0.46 0.54 -0.12
C -0.04 1.54 -1.20
C -0.86 0.64 -2.19
C -1.21 -0.21 -1.00
S 0.48 -2.35 -1.11
H 1.44 1.80 1.18
H 1.98 0.32 1.99
H 0.78 1.35 2.76
H -1.32 -1.46 1.43
H 0.19 -1.76 0.57
H 0.16 -1.48 2.48
H -0.44 2.54 -1.07
H 1.03 1.59 -1.40
H -1.69 1.13 -2.69
H -0.24 0.12 -2.92
H -1.93 -1.01 -0.87
H 0.50 -3.53 -0.47

Product (Å), at 20.3 kcal/mol:
C 1.03 0.89 1.70
C -0.19 0.18 1.20
C -0.93 -0.62 1.98
C -0.52 0.39 -0.21
C 0.07 1.34 -1.24
C -0.90 0.67 -2.26
C -1.36 -0.18 -1.10
S 1.12 -2.57 -0.91
H 0.94 1.97 1.55
H 1.92 0.57 1.14
H 1.20 0.69 2.75
H -1.81 -1.11 1.60
H 0.62 -2.19 0.27
H -0.67 -0.79 3.02
H -0.11 2.40 -1.05
H 1.13 1.20 -1.45
H -1.65 1.34 -2.68
H -0.40 0.14 -3.06
H -2.08 -0.98 -1.03
H 1.81 -3.58 -0.37

Bond lengths, start to saddle to product (Å; atoms in order): C3–H13 1.09, 1.26, 2.79; C7–S8 1.82, 2.73, 3.44; S8–H13 3.39, 1.80, 1.34


CSC(Br)CBr → Br.CS/C=C/Br (loss of hydrogen bromide)

Reactant (Å):
C -0.38 0.96 -1.51
S 1.03 1.21 -0.42
C 0.54 0.23 0.98
Br -0.96 1.04 1.99
C 0.10 -1.19 0.72
Br 1.51 -2.23 -0.12
H -1.30 1.21 -0.99
H -0.41 -0.05 -1.90
H -0.24 1.66 -2.34
H 1.38 0.26 1.67
H -0.14 -1.69 1.65
H -0.76 -1.23 0.05

Transition state (Å), 41.6 kcal/mol above it:
C -0.69 1.24 -1.13
S 0.89 1.42 -0.33
C 1.23 -0.01 0.39
Br -1.87 0.37 1.88
C 0.44 -1.23 0.42
Br 1.61 -2.77 0.49
H -1.43 1.13 -0.31
H -0.69 0.37 -1.78
H -0.83 2.16 -1.70
H 2.15 0.02 0.95
H -0.20 -1.16 1.33
H -0.24 -1.35 -0.42

Product (Å), at 16.4 kcal/mol:
C -0.64 1.15 -1.22
S 0.85 1.52 -0.29
C 1.33 -0.06 0.25
Br -1.88 0.00 2.48
C 0.72 -1.21 0.00
Br 1.38 -2.84 0.67
H -1.40 0.72 -0.58
H -0.42 0.49 -2.06
H -1.00 2.11 -1.60
H 2.24 -0.04 0.85
H -0.65 -0.33 1.87
H -0.18 -1.33 -0.59

Bond lengths, start to saddle to product (Å; atoms in order): C3–Br4 1.98, 3.46, 3.92; C5–H11 1.08, 1.11, 2.47; Br4–H11 2.87, 2.33, 1.42